Easiest calculated reactions found for CCOC(=O)OC, by partner (gas phase, electronic energies; reactants and products apart; closed-shell steps only; machine-learned potential)

- hydrogen chloride → CCOC(O)(Cl)OC (barrier 19.6 ± 0.6 kcal/mol, reaction energy 12.4 ± 0.6 kcal/mol)
- formonitrile oxide → CCOC1(OC)OC=NO1 (barrier 26.1 ± 0.7 kcal/mol, reaction energy -19.0 ± 0.7 kcal/mol)
- hydrogen sulfide → CCOC(O)(S)OC (barrier 37.4 ± 0.6 kcal/mol, reaction energy 13.0 ± 0.6 kcal/mol)
- boron trifluoride → CCOC(=O)F.COB(F)F (barrier 37.4 ± 0.8 kcal/mol, reaction energy 20.8 ± 0.8 kcal/mol)
- hydrazine → CCO.COC(=O)NN (barrier 38.9 ± 0.6 kcal/mol, reaction energy -4.0 ± 0.6 kcal/mol)
- phosphaethene → CCOPCC(=O)OC (barrier 39.8 ± 0.7 kcal/mol, reaction energy -29.4 ± 0.6 kcal/mol)
- silane → CCOC(OC)O[SiH3] (barrier 40.4 ± 0.6 kcal/mol, reaction energy -18.6 ± 0.6 kcal/mol)
- ammonia → CCOC(N)(O)OC (barrier 46.8 ± 0.6 kcal/mol, reaction energy 8.8 ± 0.6 kcal/mol)
- water → CCO.COC(=O)O (barrier 51.2 ± 0.3 kcal/mol, reaction energy 3.9 ± 0.3 kcal/mol)
- 1,3-butadiene → C/C=C\CCOC(=O)OCC (barrier 56.5 ± 2.1 kcal/mol, reaction energy -23.9 ± 0.4 kcal/mol)